Computed reactant, transition state and product (gas phase, electronic energies; machine-learned potential, ±0.4 kcal/mol)

C=C(OC)OCC(C)C → C=C(C)C.COC(C)=O

23
reactant, positions in Å
C -0.2 0.8 -2.5
C 0.4 0.9 -1.4
O 0.5 2.1 -0.7
C 1.9 2.5 -0.4
O 1.0 -0.1 -0.8
C 0.6 -0.4 0.6
C -0.9 -0.9 0.7
C -1.0 -2.2 -0.1
C -1.3 -1.0 2.1
H -0.3 -0.1 -3.0
H -0.5 1.7 -3.0
H 1.8 3.4 0.1
H 2.4 1.7 0.2
H 2.4 2.6 -1.3
H 0.7 0.6 1.2
H 1.3 -1.1 1.0
H -1.5 -0.1 0.2
H -0.7 -2.1 -1.1
H -0.4 -3.0 0.4
H -2.0 -2.5 -0.1
H -1.2 -0.0 2.6
H -2.3 -1.4 2.2
H -0.6 -1.7 2.7

23
transition state, 37.6 kcal/mol above the reactant
C -0.8 0.7 -1.7
C 0.4 1.2 -1.2
O 0.3 2.4 -0.6
C 1.5 2.8 -0.1
O 1.4 0.4 -1.1
C 1.0 -0.9 0.4
C -0.4 -1.1 0.4
C -0.8 -2.5 -0.2
C -1.1 -0.7 1.7
H -0.8 -0.2 -2.4
H -1.7 1.3 -1.7
H 1.3 3.8 0.3
H 1.9 2.2 0.8
H 2.3 2.9 -0.8
H 1.5 -0.2 1.2
H 1.7 -1.6 -0.1
H -0.8 -0.3 -0.4
H -0.3 -2.7 -1.1
H -0.6 -3.3 0.6
H -1.9 -2.5 -0.4
H -0.8 0.3 2.0
H -2.2 -0.7 1.5
H -1.0 -1.4 2.5

23
product, -20.1 kcal/mol relative to the reactant
C -0.8 0.5 -2.1
C 0.6 1.0 -1.8
O 0.5 2.1 -1.0
C 1.7 2.7 -0.6
O 1.6 0.5 -2.1
C 0.9 -0.7 1.0
C -0.3 -1.3 1.3
C -0.8 -2.4 0.4
C -1.2 -0.8 2.4
H -0.7 -0.3 -2.9
H -1.5 1.3 -2.5
H 1.5 3.5 -0.0
H 2.3 1.9 -0.0
H 2.3 2.9 -1.5
H 1.2 0.1 1.7
H 1.5 -1.0 0.2
H -1.2 0.0 -1.3
H -0.1 -2.7 -0.4
H -1.0 -3.3 1.0
H -1.8 -2.2 -0.0
H -0.8 0.0 2.9
H -2.2 -0.5 2.0
H -1.4 -1.6 3.1

Changing bonds at start, saddle and product (Å; atoms numbered as listed): O5–C6 1.43, 2.00, 3.48; C7–H17 1.09, 1.24, 2.98; C1–H17 3.18, 1.61, 1.09